COCCC(=O)Cl with 12 partners: lowest computed barriers found (gas phase, electronic energies; reactants and products apart; ±3 kJ/mol)

| partner | products | barrier (kJ/mol) | reaction energy (kJ/mol) |
|---|---|---|---|
| hydrazine | COCCC(=O)NN.Cl | 57 | -71 |
| dimethylamine | CNCCl.COCCC=O | 132 | +22 |
| methanethiol | COCCC(=O)SC.Cl | 88 | -33 |
| boron trifluoride | COCCC(F)(Cl)OB(F)F | 116 | +30 |
| isoprene | COCCC1(Cl)CC(C)=CCO1 | 126 | -77 |
| hydrogen chloride | COCCC(O)(Cl)Cl | 149 | -6 |
| furan | COCC[C@]1(Cl)O[C@@H]2C=C[C@H]1O2 | 133 | +51 |
| acetic acid | COCCC(O)(Cl)OC(C)=O | 56 | -12 |
| ammonia | COCCC(N)=O.Cl | 64 | -46 |
| cyclopentadiene | COC/C=C(\Cl)OC1C=CCC1 | 157 | +33 |
| N,N-dimethylvinylamine | COCCC(=O)CC(Cl)N(C)C | 56 | -87 |
| hydrogen fluoride | COCCC(=O)F.Cl | 104 | -14 |